Calculated reactions, lowest barriers found (gas phase, electronic energies; products apart, ions in contact; closed-shell steps only)

Reactions of C#CC1=CCC(C)ON1N

| product | reaction energy (kcal/mol) | barrier (kcal/mol) |
|---|---|---|
| C#CC(C=C)N(N)OC=C | 25.4 ± 0.7 | 76.2 ± 0.7 |

Reactions of C/C(S)=C\SC(N)=O

| product | reaction energy (kcal/mol) | barrier (kcal/mol) |
|---|---|---|
| CC(S)C=S.N=C=O | 18.9 ± 0.6 | 53.1 ± 0.6 |
| C/C(S)=C\S.N=C=O | 19.1 ± 0.6 | 53.1 ± 0.6 |
| C.NC(=O)SC=C=S | 25.2 ± 0.6 | 101.4 ± 0.6 |

Reactions of CC#CN(C)CN

| product | reaction energy (kcal/mol) | barrier (kcal/mol) |
|---|---|---|
| C=N.CC=C=NC | 9.3 ± 0.5 | 41.0 ± 0.5 |
| CN=C=C(C)CN | -13.6 ± 0.5 | 57.2 ± 0.5 |
| C=N.CC#CNC | 21.9 ± 0.5 | 62.3 ± 0.5 |

Reactions of O=NC[C@@]1(O)CCO[C@H]1O

| product | reaction energy (kcal/mol) | barrier (kcal/mol) |
|---|---|---|
| O=CC(O)(CCO)CN=O | 6.8 ± 0.7 | 42.4 ± 0.7 |
| C=[NH+][O-].O=C1CCOC1O | 14.1 ± 0.7 | 45.3 ± 0.7 |
| O=COCCC(O)CN=O | -1.2 ± 0.7 | 87.6 ± 0.7 |

Reactions of COCSCSC

| product | reaction energy (kcal/mol) | barrier (kcal/mol) |
|---|---|---|
| COC.CSC=S | 13.9 ± 0.5 | 64.9 ± 0.5 |
| COC=S.CSC | 6.6 ± 0.5 | 67.2 ± 2.1 |
| C=S.COCSC | 25.2 ± 0.5 | 70.1 ± 0.5 |
| [CH2-][S+](CSC)OC | 40.8 ± 0.5 | 81.1 ± 2.1 |
| C1CSCS1.CO | -3.0 ± 0.5 | 85.2 ± 2.1 |

Reactions of CC/C(C)=C/N(C)C=O

| product | reaction energy (kcal/mol) | barrier (kcal/mol) |
|---|---|---|
| CCC(C)(C=O)/C=N\C | 17.0 ± 0.6 | 73.9 ± 0.7 |
| C=N/C=C(\C)CC.C=O | 39.6 ± 0.6 | 92.1 ± 0.7 |

Reactions of C/C=C(/CF)C(C)O

| product | reaction energy (kcal/mol) | barrier (kcal/mol) |
|---|---|---|
| C=C([C@@H](C)O)[C@@H](C)F | -1.6 ± 0.6 | 58.0 ± 0.6 |
| C=C/C(=C/C)CF.O | 12.3 ± 0.6 | 60.0 ± 0.6 |
| C=C/C(=C\C)CF.O | 11.8 ± 0.6 | 63.6 ± 0.6 |
| CC[C@@]1(CF)O[C@@H]1C | 8.5 ± 0.6 | 72.0 ± 0.6 |
| C=CC(=C)C(C)O.F | 11.0 ± 0.6 | 73.6 ± 0.6 |
| CC[C@@]1(CF)O[C@H]1C | 8.4 ± 0.6 | 75.2 ± 0.6 |
| C.C=C/C(=C\O)CF | 16.9 ± 0.6 | 85.0 ± 0.6 |
| C/C=C/CF.CC=O | 14.3 ± 0.6 | 87.1 ± 0.6 |
| C.C/C=C(\C=O)CF | 9.0 ± 0.6 | 91.2 ± 0.6 |

Reactions of CC1=[O+]C(O)(Br)CO1

| product | reaction energy (kcal/mol) | barrier (kcal/mol) |
|---|---|---|
| CC(=[OH+])OCC(=O)Br | 2.0 ± 0.6 | 16.2 ± 0.6 |
| Br.CC1=[O+]C(=O)CO1 | 3.6 ± 0.6 | 49.0 ± 0.6 |
| C=C1OCC(Br)=[O+]1.O | 39.2 ± 0.6 | 62.2 ± 0.6 |
| Cc1occ(Br)[o+]1.O | 11.7 ± 0.6 | 76.1 ± 0.6 |